Easiest reactions found, calculated (gas phase, no zero-point energy; products apart)

CC1=[O+]C(=N)CO1

| product | barrier (kJ/mol) | reaction energy (kJ/mol) | kind |
|---|---|---|---|
| CC(=[OH+])OCC#N | 155 ± 2 | 40 ± 2 |  |
| Cc1occ(N)[o+]1 | 331 ± 2 | -13 ± 2 | [1,3] hydrogen shift |
| C=C(O)OCC#[NH+] | 363 ± 2 | 154 ± 2 |  |

NCC#CS

| product | barrier (kJ/mol) | reaction energy (kJ/mol) | kind |
|---|---|---|---|
| NCC=C=S | 193 ± 1 | -54 ± 1 |  |
| SC1=[C-]C[NH2+]1 | 238 ± 1 | 228 ± 1 | ring closure (ring of 4) |
| C#CS.C=N | 320 ± 2 | 105 ± 1 |  |
| S/C=C1\CN1 | 371 ± 8 | 30 ± 2 |  |

CC=C=C(CO)CCC

| product | barrier (kJ/mol) | reaction energy (kJ/mol) | kind |
|---|---|---|---|
| C=O.CCC#CCCC | 181 ± 2 | 78 ± 2 | loss of formaldehyde |
| C=C.C=C(/C=C/C)CO | 229 ± 2 | 53 ± 2 | loss of ethylene |
| C=C(C#CC)CCC.O | 311 ± 2 | 31 ± 2 | loss of water |
| C=O.CC=C=CCCC | 360 ± 2 | 87 ± 2 | loss of formaldehyde |